Calculated reactions, lowest barriers found (gas phase, electronic energies; products apart; closed-shell steps only)

**COC(=C=O)C(N)(O)S**

| product | barrier (kJ/mol) | reaction energy (kJ/mol) | kind |
|---|---|---|---|
| COC(=C=O)C(N)=O.S | 113 ± 3 | -34 ± 3 | loss of hydrogen sulfide |
| COC(=C=O)C(N)=S.O | 140 ± 3 | -15 ± 3 | loss of water |
| CO[C@H]1S[C@]1(N)O.[C-]#[O+] | 168 ± 3 | -43 ± 3 | loss of carbon monoxide |
| COC#CO.NC(O)=S | 198 ± 3 | 126 ± 3 |  |

**CCC1(N(C)OC)CC1**

| product | barrier (kJ/mol) | reaction energy (kJ/mol) | kind |
|---|---|---|---|
| C=CC(CC)N(C)OC | 297 ± 9 | -18 ± 3 |  |
| C/C=C(\CC)N(C)OC | 402 ± 3 | -39 ± 3 |  |

**O=CCC1C(=O)C=CC([O-])=C1C(F)F**

| product | barrier (kJ/mol) | reaction energy (kJ/mol) | kind |
|---|---|---|---|
| O=C[C@H]1[C@H]2C(O)=CC=C([O-])[C@@]12C(F)F | 206 ± 9 | 90 ± 4 |  |
| O=C1O[C@H]2CC=C(C(F)F)C([O-])=C[C@@H]12 | 317 ± 10 | 43 ± 4 |  |
| O=C1C=C[C@]2([O-])C(C(F)F)=CC[C@@H]2O1 | 349 ± 9 | 51 ± 4 |  |
| O=C1C=CC([O-])=C(C(F)F)C1C[C]O | 362 ± 4 | 204 ± 4 | [1,2] hydrogen shift |

**OCC1(N2CO2)CCC1**

| product | barrier (kJ/mol) | reaction energy (kJ/mol) | kind |
|---|---|---|---|
| C=O.C=O.N=C1CCC1 | 227 ± 3 | -25 ± 3 |  |
| OCN=C1CCC1.[CH]O | 231 ± 3 | 141 ± 3 |  |
| C=O.OC[C@]12CC[C@H]1N2 | 243 ± 3 | -41 ± 3 | loss of formaldehyde |

**C=C(C)S[C@H]1C=C[C@@H]1O**

| product | barrier (kJ/mol) | reaction energy (kJ/mol) | kind |
|---|---|---|---|
| CC(=S)C[C@@H]1C=C[C@H]1O | 135 ± 3 | -23 ± 3 | [3,3] sigmatropic shift |
| CC1(C)S[C@@H]2C(O)=C[C@@H]21 | 208 ± 3 | -55 ± 3 |  |
| C=CC(C=O)SC(=C)C | 317 ± 3 | -62 ± 3 |  |
| C=C(C)SC/C=C\C=O | 319 ± 3 | -79 ± 3 |  |
| C=C(C)S[C@H]1C[C@@H]2O[C@@H]21 | 324 ± 3 | 47 ± 3 |  |

**C=C(C)N1C=CC(C)(S)C1**

| product | barrier (kJ/mol) | reaction energy (kJ/mol) | kind |
|---|---|---|---|
| CC(C)=[N+]1C=CC(C)([S-])C1 | 148 ± 3 | 91 ± 3 | [1,6] hydrogen shift |
| C=C(C)[N+]1=CCC(C)(S)[CH-]1 | 256 ± 3 | 137 ± 3 | hydrogen shift |
| C[C@@]1(S)CN2[C@@H]3[C@H]1C[C@@]32C | 307 ± 3 | 73 ± 3 |  |
| C#CC.CC1(S)CC=NC1 | 318 ± 3 | 144 ± 3 |  |
| C=C=C.CC1(S)CC=NC1 | 327 ± 3 | 150 ± 3 |  |
| C=C(C)N(C)/C=C\C(C)=S | 337 ± 3 | 58 ± 3 |  |